Calculated reaction energies (electronic energies, gas phase; relative to the pair in contact; products in contact; from a machine-learned potential)

{"reactant": "C#CC1=CCC1.[CH2-]C#N", "reactions_kj_mol": [{"product": "N#CC/C=[C-]\\C1=CCC1", "reaction_energy": -78, "error": 3, "type": "addition"}, {"product": "[CH-]=C(CC#N)C1=CCC1", "reaction_energy": -63, "error": 3, "type": "addition"}, {"product": "CC#N.[CH-]=C=C1C=CC1", "reaction_energy": -1, "error": 3, "type": "hydrogen transfer between molecules"}, {"product": "C#CC1(CC#N)[CH-]CC1", "reaction_energy": 22, "error": 3, "type": "addition"}, {"product": "C#CC1=CC[CH-]1.CC#N", "reaction_energy": 56, "error": 3, "type": "hydrogen transfer between molecules"}]}

{"reactant": "COCC1=CCC1.[N-]=[N+]=[N-]", "reactions_kj_mol": [{"product": "COC[C@@]12CC[C@@H]1N=N[N-]2", "reaction_energy": -28, "error": 3, "type": "[3+2] cycloaddition"}]}

{"reactant": "C1=C(C2CO2)CC1.C[O-]", "reactions_kj_mol": [{"product": "C1=C(C2CO2)C[CH-]1.CO", "reaction_energy": 20, "error": 2, "type": "hydrogen transfer between molecules"}, {"product": "COC1CC/C1=C/C[O-]", "reaction_energy": -122, "error": 2}, {"product": "COCO[CH-]C1=CCC1", "reaction_energy": -40, "error": 2}, {"product": "CO.[O-]/C=C/C1=CCC1", "reaction_energy": -259, "error": 2}]}

{"reactant": "C=[O+]C.FCC1=CCC1", "reactions_kj_mol": [{"product": "COCF.[CH2+]C1=CCC1", "reaction_energy": 10, "error": 3, "type": "halogen transfer"}, {"product": "[CH2+]/C=C(/CF)CCOC", "reaction_energy": -89, "error": 3}, {"product": "C=[O+]C1CCC1=C.CF", "reaction_energy": -25, "error": 3}, {"product": "CC/C=C(\\[CH+]F)COC", "reaction_energy": -89, "error": 3}]}